Easiest reactions found, calculated (gas phase, no zero-point energy; reactants and products apart; closed-shell steps only; machine-learned potential)

**C[C@]12C[C@H]1[C@H]2N**
→ C[C@@H]1C[C@H]1C=N: ΔE = -24 ± 1 kcal/mol, Ea = 39 ± 1 kcal/mol
→ CC1(C=N)CC1: ΔE = -25 ± 1 kcal/mol, Ea = 39 ± 1 kcal/mol

---

**C1CNC2CCNC2=N1**
→ C1CC2NCCNC2=N1: ΔE = -2 ± 1 kcal/mol, Ea = 59 ± 1 kcal/mol
→ C=N.C=NC1=CCCN1: ΔE = 46 ± 1 kcal/mol, Ea = 63 ± 1 kcal/mol
→ NCC/N=C1\C=CCN1: ΔE = 10 ± 1 kcal/mol, Ea = 84 ± 1 kcal/mol
→ C=CC1NCCN=C1N: ΔE = 12 ± 1 kcal/mol, Ea = 88 ± 2 kcal/mol
→ C=CNC1=CNCCN1: ΔE = 24 ± 1 kcal/mol, Ea = 91 ± 2 kcal/mol
→ CCNC1=NCCN=C1: ΔE = 8 ± 1 kcal/mol, Ea = 103 ± 1 kcal/mol

---

**C=C=C=C1CN1.NN1[SiH2]C1=O**
→ N/N=C(\O)[SiH2]CC#CC1=NC1: ΔE = -47 ± 1 kcal/mol, Ea = -6 ± 1 kcal/mol
→ NN1[SiH2][C@]12CC#C[C@@]1(CN1)O2: ΔE = 5 ± 1 kcal/mol, Ea = 32 ± 1 kcal/mol

---

**C[C@H]1[C@H](C)CNO[C@H]1NS**
→ C[C@H]([C@@H](O)NS)[C@H](C)C=N: ΔE = -23 ± 1 kcal/mol, Ea = 61 ± 2 kcal/mol

---

**CNC1CSNC1=O**
→ CNC1CSN=C1O: ΔE = 6 ± 1 kcal/mol, Ea = 50 ± 1 kcal/mol
→ CN1[C@H]2CSN[C@]21O: ΔE = 36 ± 1 kcal/mol, Ea = 65 ± 1 kcal/mol
→ CNC1=C(O)NSC1: ΔE = 21 ± 1 kcal/mol, Ea = 79 ± 1 kcal/mol
→ C/N=C/C(=O)NSC: ΔE = 6 ± 1 kcal/mol, Ea = 106 ± 1 kcal/mol

---

**C=C(/C=N/OC)OC**
→ COC1=CN(OC)C1: ΔE = 25 ± 1 kcal/mol, Ea = 47 ± 1 kcal/mol
→ C=C(C#N)OC.CO: ΔE = -22 ± 1 kcal/mol, Ea = 59 ± 1 kcal/mol
→ C.C=C(C#[N+][O-])OC: ΔE = 19 ± 1 kcal/mol, Ea = 67 ± 2 kcal/mol
→ C=C([O-])/C=[N+](\C)OC: ΔE = 22 ± 1 kcal/mol, Ea = 69 ± 1 kcal/mol
→ C=C=CNOC.C=O: ΔE = 43 ± 1 kcal/mol, Ea = 75 ± 1 kcal/mol